Calculated barriers (electronic energies, gas phase; closed-shell steps only; from a machine-learned potential)

product, barrier (kcal/mol)

C=CS(=O)(=O)CCNC(C)=O
CC(=O)N1CCS(=O)(=O)CC1	65.1 ± 0.8
C=CS(=O)(O)=CCNC(C)=O	69.0 ± 0.8  ([1,3] hydrogen shift)
C=CS(=C)(=O)O.C=NC(C)=O	73.2 ± 0.8
CC(=O)NC[C@@H]1[C@H](C)S1(=O)=O	85.3 ± 2.1
C=CS(C)(=O)=O.C=NC(C)=O	108.8 ± 0.8